Loss of methane: 10 computed examples (gas phase, no zero-point energy; products apart; closed-shell steps only)

(barrier, reaction energy; kcal/mol)
C/C(=C/N)CC(C)O → C.C/C(=C/N)CC=O: 88.5 ± 0.6, 12.2 ± 0.6
COCC(=O)OCCl → C.O=CC(=O)OCCl: 89.6 ± 2.1, 3.7 ± 0.6
CC(C)[Si](C)(O)SCF → C.CC(C)[Si](=O)SCF: 66.6 ± 0.6, 38.3 ± 0.6
C=C1CC(=C=O)OC(OC)C1 → C.C=C1CC(=O)OC(=C=O)C1: 109.6 ± 2.1, -8.8 ± 0.5
CCC=C=C(N)OC → C.CCC#CC(N)=O: 58.7 ± 2.1, -17.0 ± 0.6
C[C@@H]1CP[C@]1(C)N → C.CC1CP=C1N: 88.1 ± 0.5, 10.2 ± 0.5
CC1=CC(C)(C#N)OC1 → C.Cc1coc(C#N)c1: 72.7 ± 0.6, 2.2 ± 0.6
C/C=C(\C)PC(C)=O → C.CC=C=PC(C)=O: 100.0 ± 2.1, 27.6 ± 0.6
CC/C(C)=C(\N)C(N)CC → C.C=C(C)C(=N)C(N)CC: 71.1 ± 0.7, 15.1 ± 0.7
C[C@@H]1CC[C@@](C)(O)N1 → C.CC1CCC(=O)N1: 95.2 ± 0.6, -6.6 ± 0.6